Isomers, calculated energies in kcal/mol (gas phase, electronic energies; best shapes found; machine-learned potential)

| isomer | energy |
|---|---|
| CC#CCC(C)SC=O | 0.0 |
| C=C=C1CC(C)SCO1 | 10.0 ± 0.7 |
| C=C=C(/C=C/C)OCS | 24.0 ± 0.7 |
| C=C=C(CC=C)OCS | 30.4 ± 0.7 |

| isomer | energy |
|---|---|
| C[Si@]12CCC[C@H](NC1)O2 | 0.0 |
| C[Si@]12CN[C@H](CCO1)C2 | 4.9 ± 0.6 |
| C[Si@@]12CC[C@@H](CO1)NC2 | 6.5 ± 0.6 |
| CC[Si]1(C)CN=CCO1 | 12.6 ± 0.6 |
| CCC1CO[Si](C)=CN1 | 45.8 ± 0.6 |
| C[Si]1=CNC(CO)CC1 | 65.2 ± 0.6 |
| C=[NH+]C1CC[Si-](C)OC1 | 77.5 ± 2.1 |

| isomer | energy |
|---|---|
| CN[C@@H]1CC(=O)N[C@](C)(Br)O1 | 0.0 |
| CN[C@@H]1CC(O)=N[C@](C)(Br)O1 | 8.3 ± 0.8 |
| CNC(O)CC(=O)/N=C(/C)Br | 17.6 ± 0.8 |
| C=C(O)NC(C)(Br)O/C=N/C | 37.3 ± 0.8 |

| isomer | energy |
|---|---|
| CCOCC(C)=O | 0.0 |
| C=C(O)COCC | 9.0 ± 0.3 |
| CCO/C=C(\C)O | 10.8 ± 0.3 |